Calculated reactions (gas phase, no zero-point energy; products apart; closed-shell steps only; machine-learned potential)

reactant: CC[C:3](C(C)C)([CH2:2]C#[CH:1])[CH3:4]
product: C(=[CH2:1])=[CH2:2].CC[C:3](C(C)C)=[CH2:4]
bonds: broken C2-C3, C4-H5; formed C1-H5
barrier: 67.3 ± 0.4 kcal/mol
reaction energy: +21.9 ± 0.4 kcal/mol

reactant: CC(C)C(C)(C[C:2]#[CH:1])C[CH3:3]
product: CC(C)C1(C)C[C:2](=[CH2:1])[CH2:3]C1
bonds: broken C3-H4; formed C1-H4, C2-C3
barrier: 79.4 ± 0.4 kcal/mol
reaction energy: -30.8 ± 0.4 kcal/mol

reactant: CCC(C)(C[C:2]#[CH:1])C(C)[CH3:3]
product: CC[C@@]1(C)C[C:2](=[CH2:1])[CH2:3][C@H]1C
bonds: broken C3-H4; formed C1-H4, C2-C3
barrier: 82.3 ± 0.4 kcal/mol
reaction energy: -30.9 ± 0.4 kcal/mol

reactant: C#CC[C:1](C(C)C)([CH3:2])[CH2:3]C
product: C#CC[C:1](C(C)C)=[CH2:2].C[CH3:3]
bonds: broken C1-C3, C2-H4; formed C3-H4
barrier: 111.9 ± 0.4 kcal/mol
reaction energy: +21.0 ± 0.4 kcal/mol

reactant: CCC(C)(C)N1[CH2:1][C@H:2]2[O:3][C@@H:4]12
product: CCC(C)(C)[N+](=[CH2:1])/[CH:4]=[CH:2]/[O-:3]
bonds: broken C1-C2, O3-C4
barrier: 19.3 ± 0.7 kcal/mol
reaction energy: -9.2 ± 0.7 kcal/mol

reactant: CCC(C)(C)N1C[C@H:1]2O[C@@H:2]12
product: CCC(C)(C)N1C[CH:1]=[O+][CH-:2]1
bonds: broken C1-C2
barrier: 41.9 ± 0.7 kcal/mol
reaction energy: +16.3 ± 0.7 kcal/mol

reactant: CCC(C)(C)[N:1]1C[C@H:2]2[O:3][C@@H:4]12
product: CCC(C)(C)[N:1]1C[CH:2]1[CH:4]=[O:3]
bonds: broken N1-C4, C2-O3; formed N1-C2
barrier: 54.2 ± 0.7 kcal/mol
reaction energy: -21.7 ± 0.7 kcal/mol

reactant: CCC(C)(C)N1C[C@H:1]2[O:2][C@@H:3]12
product: CCC(C)(C)N1C[CH2:1][C:3]1=[O:2]
bonds: broken C1-O2, C3-H4; formed C1-H4
barrier: 61.7 ± 2.1 kcal/mol
reaction energy: -51.9 ± 0.7 kcal/mol

reactant: CCC(C)(C)N1[C@H]2[C@@H:2]([CH2:1]1)[O:3]2
product: CCC(C)(C)N1C([OH:3])[CH:2]=[CH:1]1
bonds: broken C1-H4, C2-O3; formed O3-H4
barrier: 73.3 ± 0.7 kcal/mol
reaction energy: -14.5 ± 0.7 kcal/mol